Lowest calculated barriers found (gas phase, electronic energies; reactants and products apart; closed-shell steps only; from a machine-learned potential)

{"reactant": "O=C(O)O.SNC1=CCN1", "reactions_ev": [{"product": "OC(O)(O)N(S)C1=CCN1", "reaction_energy": 0.19, "barrier": 1.31, "error": 0.03, "type": "addition"}, {"product": "OC(O)(O)N1CC=C1NS", "reaction_energy": 0.02, "barrier": 1.57, "error": 0.03, "type": "addition"}, {"product": "O=C(O)O[C@@H]1CN[C@H]1NS", "reaction_energy": -0.83, "barrier": 1.82, "error": 0.03, "type": "addition"}, {"product": "OC(O)(O)C1(NS)C=CN1", "reaction_energy": 0.25, "barrier": 2.6, "error": 0.03, "type": "addition"}]}
{"reactant": "C[C@@H]1C=CB([C@@H](C)N)[C@H](O)C1", "reactions_ev": [{"product": "CC1C=C[B-]2([NH2+]C2C)C(O)C1", "reaction_energy": -0.25, "barrier": 0.16, "error": 0.03, "type": "ring closure (ring of 3)"}, {"product": "C[C@H](/C=C\\B[C@@H](C)N)/C=C/O", "reaction_energy": 1.33, "barrier": 1.84, "error": 0.03}, {"product": "CC1C=C[B-]2(C(C)[NH3+])C(O)C12", "reaction_energy": 1.45, "barrier": 2.96, "error": 0.03}]}
{"reactant": "BC(=O)C(F)(CN)CO", "reactions_ev": [{"product": "NCC(F)([BH2-]C#[O+])CO", "reaction_energy": -1.05, "barrier": 0.95, "error": 0.03, "type": "[1,2] shift of a group"}, {"product": "OCC12C[NH2+][BH-](F)C1O2", "reaction_energy": -2.47, "barrier": 0.98, "error": 0.03}, {"product": "NCC([BH2-]F)(C#[O+])CO", "reaction_energy": -1.28, "barrier": 1.02, "error": 0.03}]}
{"reactant": "C=C(NN)[SiH2]C(C)(O)C=O", "reactions_ev": [{"product": "C[C@@]1(O)[SiH2]/C(=N/N)C[C@H]1O", "reaction_energy": -0.39, "barrier": 1.87, "error": 0.03}, {"product": "C[C@@]1(O)[SiH2]/C(=N/N)C[C@@H]1O", "reaction_energy": -0.47, "barrier": 1.94, "error": 0.03}, {"product": "C=C(N=N)[SiH2]C(C)(O)CO", "reaction_energy": 0.32, "barrier": 2.14, "error": 0.03}, {"product": "C=C=N.CC(O)(C=O)[SiH2]N", "reaction_energy": -0.59, "barrier": 2.54, "error": 0.03}, {"product": "C/C(=N/N)[SiH2]C(C)(O)C=O", "reaction_energy": -0.26, "barrier": 2.56, "error": 0.03, "type": "[1,3] hydrogen shift"}, {"product": "C=C(NN)[SiH2]C(C)=O.[C-]#[O+].[H][H]", "reaction_energy": 1.34, "barrier": 2.97, "error": 0.03}, {"product": "C=C(NN)[SiH2]C(C)=O.C=O", "reaction_energy": 1.11, "barrier": 4.77, "error": 0.03, "type": "loss of formaldehyde"}]}
{"reactant": "CC(=O)/N=C(\\N)C(C)N(C)C", "reactions_ev": [{"product": "C/C(O)=N/C(=N)C(C)N(C)C", "reaction_energy": 0.49, "barrier": 0.59, "error": 0.03, "type": "[1,5] hydrogen shift"}, {"product": "C=C([O-])NC(=[NH2+])C(C)N(C)C", "reaction_energy": 1.25, "barrier": 2.79, "error": 0.03, "type": "[1,3] hydrogen shift"}, {"product": "CC(=O)N/C(N)=C(/C)N(C)C", "reaction_energy": 0.35, "barrier": 3.09, "error": 0.03, "type": "[1,3] hydrogen shift"}, {"product": "C=C(O)/N=C(\\N)C(C)N(C)C", "reaction_energy": 0.92, "barrier": 3.23, "error": 0.03, "type": "[1,3] hydrogen shift"}]}
{"reactant": "Cc1cscnc1=S.NC1(S)COP1", "reactions_ev": [{"product": "C[C@@H]1C(=S)N=CS[C@H]1P1OC[C@@]1(N)S", "reaction_energy": -0.84, "barrier": 1.18, "error": 0.04, "type": "addition"}, {"product": "CC1=CS[C@@H](P2OC[C@]2(N)S)NC1=S", "reaction_energy": -0.95, "barrier": 1.39, "error": 0.05, "type": "addition"}]}
{"reactant": "C=CC(=S)CC(C)=O", "reactions_ev": [{"product": "CC(=O)CC1=CCS1", "reaction_energy": 0.2, "barrier": 1.4, "error": 0.03, "type": "ring closure (ring of 4)"}, {"product": "C=C/C(S)=C/C(C)=O", "reaction_energy": -0.1, "barrier": 2.35, "error": 0.02, "type": "[1,3] hydrogen shift"}, {"product": "C=C1CC(=S)C(C)O1", "reaction_energy": 0.11, "barrier": 2.54, "error": 0.02}, {"product": "C=CC1(S)CC(=C)O1", "reaction_energy": 1.08, "barrier": 2.64, "error": 0.09}, {"product": "C=CC(=S)/C=C(/C)O", "reaction_energy": -0.18, "barrier": 2.75, "error": 0.02, "type": "[1,3] hydrogen shift"}, {"product": "C=CC(=S)CC(=C)O", "reaction_energy": 0.54, "barrier": 3.11, "error": 0.03, "type": "[1,3] hydrogen shift"}]}
{"reactant": "C=N/C(Cl)=C/F.COC(=O)ON", "reactions_ev": [{"product": "COC(=O)ONC/N=C(\\Cl)CF", "reaction_energy": -0.98, "barrier": 1.77, "error": 0.04, "type": "addition"}, {"product": "C=N[C@@](Cl)(C(=O)ON)[C@@H](F)OC", "reaction_energy": -0.57, "barrier": 2.5, "error": 0.04}]}
{"reactant": "C#COC1CCCO1", "reactions_ev": [{"product": "C1=COCC1.C=C=O", "reaction_energy": -0.51, "barrier": 1.19, "error": 0.01, "type": "loss of ketene"}, {"product": "O=C=CC1CCCO1", "reaction_energy": -1.44, "barrier": 1.67, "error": 0.01, "type": "[1,3] shift of a group"}, {"product": "O=C=CCCCC=O", "reaction_energy": -1.47, "barrier": 2.58, "error": 0.02}, {"product": "C#COC(O)CC=C", "reaction_energy": 0.4, "barrier": 3.66, "error": 0.01}]}
{"reactant": "N=C1C=C(O)O1.SC1=NCC1", "reactions_ev": [{"product": "N=C1C[C@@](O)([C@]2(S)CC=N2)O1", "reaction_energy": -1.59, "barrier": 1.56, "error": 0.03, "type": "addition"}]}
{"reactant": "CC(=O)C=C=O.S=CC1CNO1", "reactions_ev": [{"product": "CC(=O)[C@@H]1C(=O)ONC[C@H]2S[C@H]12", "reaction_energy": -1.78, "barrier": 1.37, "error": 0.04}, {"product": "CC(=O)C(C=O)S/C=C1\\CNO1", "reaction_energy": -0.86, "barrier": 1.68, "error": 0.04, "type": "addition"}]}
{"reactant": "C=C1CN=C1F.ClN1[C@@H]2C[C@@]21Cl", "reactions_ev": [{"product": "C=C1CN(C[C@@]2(Cl)C=N2)[C@]1(F)Cl", "reaction_energy": -2.56, "barrier": 0.94, "error": 0.04}]}